Easiest calculated reactions found for COC/C=C/C#N, by partner (electronic energies, gas phase; relative to separate molecules; ±0.7 kcal/mol)

barrier and reaction energy in kcal/mol
hydrogen fluoride → COC/C=C/C(=N)F   45.1   -4.7
hydroxylamine → COCC(CC#N)NO   35.1   -22.4
hydrogen cyanide → CO/C=C/C(C#N)C=N   37.4   -6.7
1,3-butadiene → COC/C=C/C1=NCC=CC1   33.9   -21.6
formic acid → COCCC(C#N)OC=O   45.1   -9.1
phenol → COC/C=C/C(=N)Oc1ccccc1   52.4   -5.0
water → COCC(O)CC#N   50.7   -15.2
nitrone → COC/C=C/C1=NCN(C)O1   17.2   -24.1
hydrazine → COCC(CC#N)NN   37.1   -20.5
cyclopentadiene → COC[C@@H]1[C@@H](C#N)[C@@H]2C=C[C@H]1C2   16.0   -28.1